Hydrogen shift: 12 computed examples (gas phase, electronic energies; closed-shell steps only; machine-learned potential)

(barrier, reaction energy; eV)
C=C1CC=CCN1 → C=C1[CH-]C=CC[NH2+]1: 3.09 ± 0.02, 1.81 ± 0.02
C=C1CNC(CCF)N1CO → C=C1[CH-]NC(CCF)[NH+]1CO: 3.82 ± 0.04, 2.41 ± 0.03
C[C@@]12C[C@@H]1[C@@H](O)C(=S)NN2 → C[C@@]12C[C@@H]1[C@@H](O)[C@H]([S-])[NH+]=N2: 3.11 ± 0.09, 1.44 ± 0.03
C1CN2CNCCC2=N1 → C1=C2[N-]CC[NH+]2CNC1: 3.50 ± 0.03, 2.24 ± 0.03
Cl[C@@H]1C=CN[C@@H]1Br → ClC1CC=[NH+][C-]1Br: 2.44 ± 0.03, 1.26 ± 0.02
C[C@@]1(CN)C[C@@H](C=O)O1 → C[C@@]1(CN)[CH-][C@@H](C=O)[OH+]1: 4.07 ± 0.03, 3.86 ± 0.03
C[C@@]12C[C@@H]1[C@@H](O)C(=S)NN2 → C[C@@]12C[C@@H]1[C@@H](O)[C@@H]([S-])[NH+]=N2: 3.40 ± 0.09, 1.20 ± 0.03
CCC1=NNCN=C1C#N → CCC1[N-]NC=[N+]=C1C#N: 1.63 ± 0.03, 0.45 ± 0.03
C=C1OCC[C@@]12ON[C@H]2Br → C=C1OCCC12[OH+]N[C-]2Br: 3.87 ± 0.03, 3.68 ± 0.03
S=C1CCNC1 → [S-]C1=CC[NH2+]C1: 2.34 ± 0.02, 1.21 ± 0.02
CC1SN(C)CC1=S → CC1=C([S-])C[NH+](C)S1: 2.19 ± 0.02, 1.15 ± 0.03
CC1(S)C=COC1 → CC1(S)[CH-][O+]=CC1: 2.87 ± 0.02, 1.95 ± 0.02